N#CCC1=CCC1 with 12 partners: lowest computed barriers found (gas phase, electronic energies; reactants and products apart; ±3 kJ/mol)

vinyl alcohol: N=C(CC=O)CC1=CCC1, barrier 104 kJ/mol, ΔE -61 kJ/mol
cyclopentadiene: N#CC[C@@]12CC[C@@H]1[C@@H]1C=C[C@H]2C1, barrier 75 kJ/mol, ΔE -131 kJ/mol
ozone: N#CC[C@@]12CC[C@@H]1OOO2, barrier 7 kJ/mol, ΔE -274 kJ/mol
formic acid: N=C(CC1=CCC1)OC=O, barrier 99 kJ/mol, ΔE -2 kJ/mol
1,3-butadiene: N#CC[C@@]12CC=CC[C@@H]1CC2, barrier 92 kJ/mol, ΔE -198 kJ/mol
silane: C=C1CCC1.[C-]#[N+][SiH3], barrier 175 kJ/mol, ΔE -27 kJ/mol
pyrrole: N#CC[C@@]1([C@@H]2CC=CN2)C=CC1, barrier 182 kJ/mol, ΔE -2 kJ/mol
phenol: N#CCC1(C2C=CC=CC2=O)CCC1, barrier 139 kJ/mol, ΔE -35 kJ/mol
hydrogen bromide: N=C(Br)CC1=CCC1, barrier 130 kJ/mol, ΔE -23 kJ/mol
phosphaethene: CPC1CC/C1=C\C#N, barrier 59 kJ/mol, ΔE -148 kJ/mol
dimethylamine: CN(C)C(=N)CC1=CCC1, barrier 196 kJ/mol, ΔE -56 kJ/mol
phosphine: N#CCC1(P)CCC1, barrier 190 kJ/mol, ΔE -117 kJ/mol